Loss of hydrogen fluoride, calculated (gas phase, electronic energies; products apart; closed-shell steps only; machine-learned potential, ±0.7 kcal/mol)

(barrier, reaction energy; kcal/mol)
CCO[C@@](C)(F)[Si@@H](C)[SiH3] | C=C(OCC)[SiH](C)[SiH3].F | 44.7 | 13.4
BCC(F)(BN)C(C)C | B/C=C(\BN)C(C)C.F | 47.1 | 9.4
CC(C)(F)[BH2-][O+]1C2ONCN21 | C=C(C)[BH2-][O+]1C2ONCN21.F | 50.8 | 8.5
CCCC(F)(OCO)C(C)=O | CC/C=C(\OCO)C(C)=O.F | 61.7 | 17.0
C[C@@H]1C/C(=C/Cl)S[C@H]1CF | C=C1S/C(=C\Cl)CC1C.F | 66.4 | 10.6
C=C(S)CC[SiH2]C(C)(F)CC | C=C(S)CC/[SiH]=C(\C)CC.F | 70.7 | 31.6
C[C@@H]1CN[C@H](C)[C@]1(C)F | CC1=C(C)C(C)NC1.F | 72.0 | 13.9
C=CC(OC/C=C\C(F)F)C(F)F | C=C/C(=C\F)OC/C=C\C(F)F.F | 73.1 | 17.3
C=CCOC/C=C/C(F)F | C=CCO/C=C/C=C\F.F | 81.1 | 10.8
C=CC(CF)OC/C=C/C(F)(F)F | C=CC(CF)OCC=C=C(F)F.F | 88.7 | 48.4